Calculated relative energies of isomers, kcal/mol (gas phase, electronic energies; best shapes found; ±0.6 kcal/mol)

isomer,energy
C/[NH+]=C(\C)C[SiH]([S-])Cl,0.0
C/N=C(\C)S[SiH](C)Cl,2.5
C/[NH+]=C(/C)C[SiH]([S-])Cl,2.8
CN[C@]1(C)C[Si@@H](Cl)S1,3.9

---

isomer,energy
CC1=C(C)C(C=S)OCO1,0.0
CC1=C(CC=S)COCO1,1.2
CC1=C2C[C@H](S)[C@H]2OCO1,8.9
C=C=C1C[C@H](S)[C@H]1OCO,32.7